Isomers by computed energy, eV (electronic energies, gas phase; best shapes found; from a machine-learned potential, ±0.02 eV)

isomer,energy
C=CCN=C=P,0.00
[C-]#[N+]CC(=C)P,0.13
C=C1CNC1=P,0.17
C=C1CN=C1P,0.32
C=C=C(P)N=C,0.75
CC1=CN=C1P,1.58

---

isomer,energy
OC1N=CCN1[SiH3],0.00
C/C=N/N([SiH3])C=O,0.44
C=CNN([SiH3])C=O,0.78
C=CN(C=O)N[SiH3],0.83
C/C=N/C(O)N=[SiH2],1.27
C=CN1C(O)N1[SiH3],2.11

---

isomer,energy
O/C=N/CCCO,0.00
ON1CCCOC1,1.51
OCN1CCCO1,1.61
OC[NH+]1CC[CH-]O1,4.77

---

isomer,energy
C[C@@H]1OC[C@H](O)N1O,0.00
C[C@@H]1OC[C@@H](O)N1O,0.02
C/C=[N+](\[O-])C(O)CO,0.08
C=CN(O)C(O)CO,0.51